Loss of methanol, calculated barrier and reaction energy (electronic energies, gas phase; products apart; closed-shell steps only; machine-learned potential, ±0.5 kcal/mol)

(barrier, reaction energy; kcal/mol)
CCN(N)C(=N)OC → CCN(N)C#N.CO: 67.9, 22.9
COC(CN)/N=C/CCCl → CO.N/C=C/N=C/CCCl: 69.7, 12.9
CC/C(OC)=C(/C)CO → CC=C=C(C)CO.CO: 79.2, 27.3
CO/C(C)=C(C)/C=C\O → C=C=C(C)/C=C\O.CO: 80.0, 29.1
CO[C@@H]([SiH3])[C@@H](C)C#N → CC(C#N)C=[SiH2].CO: 66.1, 30.1
COC1(N)CCS1 → CO.NC1=CCS1: 61.8, 22.4